Easiest reactions found, calculated (gas phase, no zero-point energy; products apart; closed-shell steps only; from a machine-learned potential)

# CO/C(C[N+](=O)[O-])=N\CBr
* C=C(/N=C/Br)OC.O=NO, ΔE = 15.6 ± 0.7 kcal/mol, Ea = 65.0 ± 0.7 kcal/mol
* C.O=C(C[N+](=O)[O-])/N=C/Br, ΔE = 0.3 ± 0.7 kcal/mol, Ea = 66.5 ± 0.7 kcal/mol
* COC(/C=[N+](/[O-])O)=N\CBr, ΔE = 10.1 ± 0.7 kcal/mol, Ea = 67.2 ± 0.7 kcal/mol
* CO/C(CON=O)=N\CBr, ΔE = 1.5 ± 0.7 kcal/mol, Ea = 68.3 ± 0.7 kcal/mol
* CO[N+](=O)C/C([O-])=N/CBr, ΔE = 33.0 ± 0.7 kcal/mol, Ea = 75.5 ± 0.7 kcal/mol


# COCC/N=C(\COC)OC
* C=C(NCCOC)OC.C=O, ΔE = 17.3 ± 0.8 kcal/mol, Ea = 64.2 ± 0.8 kcal/mol


# CO/C(CN)=N\CC#N
* C.N#C/C=N/C(=O)CN, ΔE = 3.1 ± 0.6 kcal/mol, Ea = 70.3 ± 0.7 kcal/mol
* C.N#C/C=N\C(=O)CN, ΔE = 4.0 ± 0.6 kcal/mol, Ea = 73.5 ± 0.6 kcal/mol


# CC/C(=N/CBr)OC
* C=NC(Br)(CC)OC, ΔE = 4.6 ± 0.6 kcal/mol, Ea = 27.4 ± 0.6 kcal/mol
* C/C=C(/NCBr)OC, ΔE = 6.7 ± 0.6 kcal/mol, Ea = 63.1 ± 0.6 kcal/mol
* C.CCC(=O)/N=C\Br, ΔE = -1.9 ± 0.6 kcal/mol, Ea = 68.1 ± 0.6 kcal/mol
* C/C=C(\NCBr)OC, ΔE = 4.6 ± 0.6 kcal/mol, Ea = 68.1 ± 0.6 kcal/mol
* C.CCC(=O)/N=C/Br, ΔE = 0.0 ± 0.6 kcal/mol, Ea = 70.2 ± 0.6 kcal/mol
* C=NC(=O)CC.CBr, ΔE = 4.7 ± 0.6 kcal/mol, Ea = 72.0 ± 0.6 kcal/mol
* CC=C=NCBr.CO, ΔE = 33.5 ± 0.6 kcal/mol, Ea = 77.0 ± 0.6 kcal/mol


# C/N=C(/Cc1ccc(C)cc1)OC
* C.C=NC(=O)Cc1ccc(C)cc1, ΔE = 0.0 ± 0.9 kcal/mol, Ea = 69.7 ± 0.9 kcal/mol


# C=CC/C(=N\C)OC
* C=N[C@]1(OC)C[C@@H]1C, ΔE = 16.3 ± 0.6 kcal/mol, Ea = 46.8 ± 0.6 kcal/mol
* COC1=NCC(C)C1, ΔE = -22.7 ± 0.6 kcal/mol, Ea = 59.6 ± 2.1 kcal/mol
* C/N=C(/OC)C1CC1, ΔE = 4.2 ± 0.6 kcal/mol, Ea = 73.4 ± 0.6 kcal/mol
* C#C.C=C(NC)OC, ΔE = 49.2 ± 0.6 kcal/mol, Ea = 79.2 ± 0.6 kcal/mol
* C/N=C1\CC(C)CO1, ΔE = -18.9 ± 0.6 kcal/mol, Ea = 97.7 ± 0.6 kcal/mol


# CO/C(CS(C)=O)=N/CCC(C)=O
* CO/C(=C/[S+](C)O)[N-]CCC(C)=O, ΔE = 24.3 ± 0.9 kcal/mol, Ea = 50.8 ± 0.9 kcal/mol
* CO/C(=C\[S+](C)O)[N-]CCC(C)=O, ΔE = 22.9 ± 0.9 kcal/mol, Ea = 52.6 ± 0.9 kcal/mol
* [CH2-][S+](O)C/C(=N\CCC(C)=O)OC, ΔE = 30.3 ± 0.9 kcal/mol, Ea = 52.6 ± 0.9 kcal/mol
* C=C(/N=C/CC(C)=O)OC.CSO, ΔE = 24.8 ± 0.9 kcal/mol, Ea = 75.0 ± 0.9 kcal/mol
* C=O.CC(=O)CCN[C]CS(C)=O, ΔE = 59.9 ± 0.9 kcal/mol, Ea = 86.8 ± 0.9 kcal/mol


# CO/C(C)=N\CCN
* CC1=NCCN1.CO, ΔE = 0.6 ± 0.6 kcal/mol, Ea = 41.5 ± 0.6 kcal/mol
* COC1(C)NCCN1, ΔE = -5.4 ± 0.6 kcal/mol, Ea = 57.6 ± 0.6 kcal/mol
* C=N.C=NC(C)OC, ΔE = 32.4 ± 0.6 kcal/mol, Ea = 64.2 ± 0.6 kcal/mol
* C.CC(=O)/N=C/CN, ΔE = -2.9 ± 0.6 kcal/mol, Ea = 67.1 ± 0.6 kcal/mol
* C=C/N=C(/C)OC.N, ΔE = 12.6 ± 0.6 kcal/mol, Ea = 67.8 ± 0.6 kcal/mol
* C=C=NCCN.CO, ΔE = 34.4 ± 0.6 kcal/mol, Ea = 71.2 ± 0.6 kcal/mol